Calculated reactions (gas phase, electronic energies; reactants and products apart; closed-shell steps only)

C(C=[CH2:4])=[CH2:3].O[C:1](CCS)=[O:2] → O[C:1]1(CCS)[O:2][CH2:3]C=C[CH2:4]1 ([4+2] cycloaddition): formed C1–C4, O2–C3; barrier 41.0 ± 0.7 kcal/mol; energy change -7.2 ± 0.7 kcal/mol

C(C=[CH2:3])=[CH2:2].O=C(O)C[CH2:1]S → O=C(O)C[CH:1](S)[CH2:3]/C=C\[CH3:2] (addition): broken C1–H4; formed C1–C3, H4–C2; barrier 48.2 ± 2.1 kcal/mol; energy change -22.6 ± 0.7 kcal/mol

C(C=[CH2:3])=[CH2:2].O=C(O)[CH2:1]CS → O=C(O)[CH:1](CS)[CH2:3]/C=C\[CH3:2] (addition): broken C1–H4; formed C1–C3, H4–C2; barrier 49.2 ± 2.1 kcal/mol; energy change -20.6 ± 0.7 kcal/mol

C=C[CH:3]=[CH2:2].O=C(O)[CH2:1]CS → C=C[C@H:3]([C@@H:1](CS)C(=O)O)[CH3:2] (addition): broken C1–H4; formed C1–C3, H4–C2; barrier 82.7 ± 0.8 kcal/mol; energy change -19.4 ± 0.7 kcal/mol


SC[c:1]1cc[cH:2]o1.[CH:3]#[N:4] → SC[C@@:1]12C=C[C@@H:2](O1)[CH:3]=[N:4]2 ([4+2] cycloaddition): formed C1–N4, C2–C3; barrier 30.8 ± 0.6 kcal/mol; energy change +12.4 ± 0.6 kcal/mol

SC[c:1]1cc[cH:2]o1.[CH:3]#[N:4] → SC[C@@:1]12C=C[C@@H:2](O1)[N:4]=[CH:3]2 ([4+2] cycloaddition): formed C1–C3, C2–N4; barrier 32.7 ± 0.7 kcal/mol; energy change +13.8 ± 0.6 kcal/mol

[CH:2]#[N:3].c1coc(C[SH:1])c1 → c1coc(C[S:1][CH:2]=[NH:3])c1 (addition): broken S1–H4; formed S1–C2, H4–N3; barrier 51.2 ± 0.6 kcal/mol; energy change -9.9 ± 0.6 kcal/mol


C1N2SC12[C:4]#[CH:3].C=C(N)/[CH:1]=N/[OH:2] → C=C(N)[C@@H:1](N=[O:2])[C:4]([C@]12CN1S2)=[CH2:3] (addition): broken O2–H5; formed C1–C4, H5–C3; barrier 34.7 ± 0.8 kcal/mol; energy change -21.0 ± 0.8 kcal/mol


C[S:1](=O)(CS)=[O:2].[SiH4:3] → C[SH:1](=O)(CS)[O:2][SiH3:3] (addition): broken Si3–H4; formed S1–H4, O2–Si3; barrier 41.5 ± 0.5 kcal/mol; energy change +27.4 ± 0.5 kcal/mol

CS(=O)(=O)C[SH:1].[SiH4:2] → CS(=O)(=O)C[S:1][SiH3:2].[H:3][H:4] (exchange): broken S1–H3, Si2–H4; formed S1–Si2, H3–H4; barrier 47.5 ± 0.5 kcal/mol; energy change -9.2 ± 0.5 kcal/mol

C[S:1](=O)(CS)=[O:2].[SiH4:3] → C[S:1](=O)CS.[OH:2][SiH3:3] (exchange): broken S1–O2, Si3–H4; formed O2–Si3, O2–H4; barrier 72.8 ± 0.5 kcal/mol; energy change -23.0 ± 0.5 kcal/mol

CS(=O)(=O)[CH2:1]S.[SiH4:2] → CS(=O)(=O)[CH:1](S)[SiH3:2].[H:3][H:4] (exchange): broken C1–H3, Si2–H4; formed C1–Si2, H3–H4; barrier 75.7 ± 0.5 kcal/mol; energy change +4.2 ± 0.5 kcal/mol


C(=[O:3])[OH:4].SC[CH:1]=[CH2:2] → SC[CH:1]([CH3:2])[O:3]C=[O:4] (addition): broken O4–H5; formed C1–O3, C2–H5; barrier 32.3 ± 0.5 kcal/mol; energy change -18.2 ± 0.5 kcal/mol

C(=[O:3])[OH:4].SC[CH:1]=[CH2:2] → SC[CH2:1][CH2:2][O:3]C=[O:4] (addition): broken O4–H5; formed C1–H5, C2–O3; barrier 38.8 ± 0.5 kcal/mol; energy change -15.7 ± 0.5 kcal/mol

O[CH:4]=[O:3].S[CH2:1]C=[CH2:2] → O[CH:4]([CH2:2]/C=[CH:1]/S)[OH:3] (addition): broken C1–H5; formed C2–C4, H5–O3; barrier 40.4 ± 0.5 kcal/mol; energy change -4.0 ± 0.5 kcal/mol

C=CC[SH:1].O[CH:3]=[O:2] → C=CC[S:1][CH:3](O)[OH:2] (addition): broken S1–H4; formed S1–C3, H4–O2; barrier 40.9 ± 0.5 kcal/mol; energy change +1.5 ± 0.5 kcal/mol

O[CH:4]=[O:3].S[CH2:1]C=[CH2:2] → O[CH:4]([CH2:2]/C=[CH:1]\S)[OH:3] (addition): broken C1–H5; formed C2–C4, H5–O3; barrier 41.6 ± 0.5 kcal/mol; energy change -4.4 ± 0.5 kcal/mol

O=[CH:3][OH:4].SC[CH:1]=[CH2:2] → O=[CH:3][CH:1](CS)[CH2:2][OH:4] (two become one): broken C3–O4; formed C1–C3, C2–O4; barrier 60.2 ± 0.5 kcal/mol; energy change -3.5 ± 0.5 kcal/mol


COc1cc[c:2](C[SH:1])[cH:3]c1 → COC1=C[CH2:3][C:2]2(C=C1)C[S:1]2 (rearrangement): broken S1–H4; formed S1–C2, C3–H4; barrier 60.9 ± 2.1 kcal/mol; energy change +26.7 ± 0.7 kcal/mol

COc1cc[c:3]([CH2:1][SH:2])cc1 → COc1cc[cH:3]cc1.[CH2:1]=[S:2] (fragmentation): broken C1–C3, S2–H4; formed C3–H4; barrier 68.0 ± 2.1 kcal/mol; energy change +27.9 ± 0.7 kcal/mol

COc1c[cH:3]c(C[SH:1])c[cH:2]1 → COC1=C[CH:3]2C(=C[CH2:2]1)C[S:1]2 (rearrangement): broken S1–H4; formed S1–C3, C2–H4; barrier 78.3 ± 0.7 kcal/mol; energy change +32.4 ± 0.7 kcal/mol

COc1[cH:1]cc(CS)c[cH:2]1 → COC1=[C:2]=CC(CS)=C[CH2:1]1 (rearrangement): broken C2–H3; formed C1–H3; barrier 103.6 ± 0.7 kcal/mol; energy change +69.5 ± 0.7 kcal/mol


CC(=O)C[SH:1].C[N+](=[CH2:2])[O-:3] → CC(=O)C[S:1][O:3]N(C)[CH3:2] (addition): broken S1–H4; formed S1–O3, H4–C2; barrier 24.8 ± 2.1 kcal/mol; energy change -4.7 ± 0.7 kcal/mol

C[N+](=[CH2:3])[O-:4].SCC([CH3:1])=[O:2] → CN([CH2:3][O:2]C(CS)=[CH2:1])[OH:4] (addition): broken C1–H5; formed O2–C3, H5–O4; barrier 25.8 ± 0.6 kcal/mol; energy change -1.4 ± 0.7 kcal/mol

C=[N+:2](C)[O-:3].CC(=O)C[SH:1] → C=[N:2]C.CC(=O)C[SH:1]=[O:3] (substitution at oxygen): broken N2–O3; formed S1–O3; barrier 50.0 ± 0.7 kcal/mol; energy change -8.9 ± 0.6 kcal/mol


c1ccc([O:3][CH2:1][SH:2])cc1 → [CH2:1]=[S:2].c1ccc([OH:3])cc1 (fragmentation): broken C1–O3, S2–H4; formed O3–H4; barrier 44.1 ± 0.6 kcal/mol; energy change +16.8 ± 0.6 kcal/mol

c1cc[cH:4]c([O:3][CH2:1][SH:2])c1 → C1=CC(=[O:3])[CH2:4]C=C1.[CH2:1]=[S:2] (fragmentation): broken C1–O3, S2–H5; formed C4–H5; barrier 47.0 ± 0.6 kcal/mol; energy change +35.6 ± 0.6 kcal/mol

c1cc[cH:3][c:2](OC[SH:1])c1 → C1=C[C:2]2(OC[S:1]2)[CH2:3]C=C1 (rearrangement): broken S1–H4; formed S1–C2, C3–H4; barrier 60.4 ± 2.1 kcal/mol; energy change +32.0 ± 0.7 kcal/mol

c1cc[cH:3][c:2](OC[SH:1])c1 → C1=C[C@H:2]2OC[S:1][C@@H:3]2C=C1 (rearrangement): broken S1–H4; formed S1–C3, C2–H4; barrier 72.1 ± 2.1 kcal/mol; energy change +23.2 ± 0.7 kcal/mol

c1cc[c:4]([O:3][CH2:1][SH:2])cc1 → [CH2:1]=[O:3].c1cc[c:4]([SH:2])cc1 (loss of formaldehyde): broken C1–S2, O3–C4; formed S2–C4; barrier 73.8 ± 0.7 kcal/mol; energy change +12.7 ± 0.6 kcal/mol

SCOc1[cH:1]ccc[cH:2]1 → SCOC1=[C:1]=CC=C[CH2:2]1 (rearrangement): broken C1–H3; formed C2–H3; barrier 110.9 ± 0.7 kcal/mol; energy change +68.6 ± 0.7 kcal/mol